Lowest calculated barriers found (gas phase, no zero-point energy; reactants and products apart; closed-shell steps only; machine-learned potential)

# CC1=[C-][O+]=C=C1F.O=C1OC1(S)Cl
→ CC1=C(F)[C@@]2(O[C]1)OC(=O)[C@]2(S)Cl: reaction energy -398 ± 9 kJ/mol   activation energy 18 ± 9 kJ/mol
→ CC1=C(F)[C@@]2(O[C]1)O[C@]21O[C@@]1(S)Cl: reaction energy -193 ± 9 kJ/mol   activation energy 21 ± 9 kJ/mol
→ CC1=C(F)[C]O[C@@H]1S[C@@]1(Cl)OC1=O: reaction energy -320 ± 9 kJ/mol   activation energy 32 ± 9 kJ/mol


# NC1=N[C@@]2(Cl)C[C@H]2O1
→ C=C/C(Cl)=N\C(N)=O: reaction energy -75 ± 2 kJ/mol   activation energy 157 ± 2 kJ/mol
→ NC(=O)/N=C1/CC1Cl: reaction energy 32 ± 2 kJ/mol   activation energy 298 ± 2 kJ/mol
→ N=C=N[C@@]1(Cl)C[C@H]1O: reaction energy 83 ± 2 kJ/mol   activation energy 305 ± 2 kJ/mol


# CN=C(CO)CO
→ CNC(C=O)CO: reaction energy -25 ± 2 kJ/mol   activation energy 156 ± 2 kJ/mol
→ C=NC(=C)CO.O: reaction energy 52 ± 2 kJ/mol   activation energy 305 ± 2 kJ/mol
→ C/N=C\CO.C=O: reaction energy 106 ± 2 kJ/mol   activation energy 437 ± 2 kJ/mol


# NC1=NOC1=O
→ N#CN.O=C=O: reaction energy -256 ± 2 kJ/mol   activation energy 92 ± 2 kJ/mol
→ NC(=C=O)N=O: reaction energy 91 ± 2 kJ/mol   activation energy 115 ± 2 kJ/mol
→ N=C1NOC1=O: reaction energy 17 ± 2 kJ/mol   activation energy 294 ± 2 kJ/mol


# CN(C)C(C)(N)C(N)=S
→ CN(C)C(C)(N)C(=N)S: reaction energy 63 ± 3 kJ/mol   activation energy 189 ± 3 kJ/mol
→ C/C(N)=C(/N)S.C=NC: reaction energy 135 ± 3 kJ/mol   activation energy 234 ± 3 kJ/mol


# CCC(C)C(=S)C(=N)SC
→ C=S.CCC(C)C(S)=C=N: reaction energy 177 ± 3 kJ/mol   activation energy 211 ± 3 kJ/mol
→ CCC(C)C(=S)C#N.CS: reaction energy 58 ± 3 kJ/mol   activation energy 241 ± 9 kJ/mol


# CCNC1=C(O)NCC1
→ CCNC1=C([O-])[NH2+]CC1: reaction energy 74 ± 3 kJ/mol   activation energy 195 ± 3 kJ/mol
→ CCNC1CCNC1=O: reaction energy -101 ± 3 kJ/mol   activation energy 283 ± 3 kJ/mol
→ CCNC1=C(O)[NH2+]C[CH-]1: reaction energy 206 ± 3 kJ/mol   activation energy 317 ± 3 kJ/mol


# C/N=C1/[C@H](C)C[C@@H]1C
→ C=CC.CC=C=NC: reaction energy 127 ± 2 kJ/mol   activation energy 273 ± 3 kJ/mol
→ CNC1=C(C)CC1C: reaction energy 18 ± 2 kJ/mol   activation energy 348 ± 2 kJ/mol
→ C.C=NC1=CCC1C: reaction energy 104 ± 2 kJ/mol   activation energy 352 ± 2 kJ/mol


# C/C=C/SCO.C=C/N=C(/C)Cl
→ C=C[C@@H](SCO)[C@H](C)/N=C(/C)Cl: reaction energy -96 ± 4 kJ/mol   activation energy 136 ± 4 kJ/mol
→ C=CN[C@@](C)(Cl)[C@@H](C=C)SCO: reaction energy -52 ± 4 kJ/mol   activation energy 162 ± 4 kJ/mol
→ C=CN(C(=C)Cl)C(CC)SCO: reaction energy -33 ± 4 kJ/mol   activation energy 171 ± 4 kJ/mol


# C=CNC(O)O.NC1=NCS1
→ C/C=N/C(O)O.N=C1NCS1: reaction energy -13 ± 3 kJ/mol   activation energy 128 ± 3 kJ/mol
→ N=C1SCN1CCNC(O)O: reaction energy -73 ± 3 kJ/mol   activation energy 207 ± 3 kJ/mol


# C[C@@]1(O)C(=S)[C@@H]1S
→ C/C(O)=C(/[S-])C=[SH+]: reaction energy -102 ± 2 kJ/mol   activation energy 10 ± 2 kJ/mol
→ CC1(O)S/C1=C/S: reaction energy -61 ± 2 kJ/mol   activation energy 58 ± 2 kJ/mol


# C[C@@H]1O[C@@H]1C[C@@H](C)Br
→ Br.C=CC[C@H]1O[C@H]1C: reaction energy 99 ± 2 kJ/mol   activation energy 229 ± 2 kJ/mol
→ C=C[C@H](O)C[C@@H](C)Br: reaction energy -36 ± 2 kJ/mol   activation energy 260 ± 2 kJ/mol
→ CCC(=O)CC(C)Br: reaction energy -107 ± 2 kJ/mol   activation energy 260 ± 9 kJ/mol
→ C[C@H](O)/C=C/[C@@H](C)Br: reaction energy -43 ± 2 kJ/mol   activation energy 264 ± 2 kJ/mol
→ CC(=O)CCC(C)Br: reaction energy -114 ± 2 kJ/mol   activation energy 270 ± 9 kJ/mol
→ C[C@H](O)/C=C\[C@@H](C)Br: reaction energy -38 ± 2 kJ/mol   activation energy 292 ± 2 kJ/mol
→ C[C@@H]1O[C@@H]1[C@@H](C)CBr: reaction energy 6 ± 2 kJ/mol   activation energy 304 ± 3 kJ/mol
→ C[C@@H]1OC[C@@H]1[C@@H](C)Br: reaction energy -3 ± 2 kJ/mol   activation energy 410 ± 3 kJ/mol